[R]C=NOC(C)=O (loss of acetic acid): calculated barriers for 39 substituents R (electronic energies, gas phase; products apart; lowest routes found; machine-learned potential)

R = cyclopropyl: CC(=O)O/N=C/C1CC1 → CC(=O)O.N#CC1CC1

| R | barrier (kJ/mol) | reaction energy (kJ/mol) |
|---|---|---|
| trimethylsilyl | 93 ± 3 | -186 ± 3 |
| dimethylphosphino | 116 ± 3 | -159 ± 3 |
| dihydroxyboryl | 132 ± 3 | -154 ± 3 |
| mercapto | 142 ± 2 | -129 ± 2 |
| tert-butyl | 144 ± 3 | -149 ± 3 |
| H | 145 ± 2 | -138 ± 2 |
| methylthio | 145 ± 2 | -125 ± 2 |
| isopropyl | 145 ± 3 | -149 ± 3 |
| methoxymethyl | 146 ± 3 | -139 ± 3 |
| cyclobutyl | 146 ± 3 | -149 ± 3 |
| ethyl | 147 ± 2 | -149 ± 2 |
| methoxycarbonyl | 148 ± 3 | -119 ± 3 |
| aminomethyl | 149 ± 2 | -143 ± 2 |
| methyl | 149 ± 2 | -150 ± 2 |
| allyl | 149 ± 3 | -148 ± 3 |
| cyano | 151 ± 2 | -120 ± 2 |
| 4-aminophenyl | 152 ± 4 | -141 ± 4 |
| cyclopropyl | 152 ± 3 | -144 ± 3 |
| propynyl | 153 ± 3 | -149 ± 3 |
| bromo | 154 ± 2 | -118 ± 2 |
| trifluoromethyl | 155 ± 3 | -108 ± 3 |
| 2-oxopropyl | 155 ± 3 | -141 ± 3 |
| methylsulfonyl | 155 ± 3 | -102 ± 3 |
| propargyl | 156 ± 3 | -135 ± 3 |
| hydroxymethyl | 157 ± 2 | -132 ± 2 |
| vinyl | 157 ± 2 | -134 ± 2 |
| 4-chlorophenyl | 157 ± 4 | -136 ± 4 |
| chloromethyl | 158 ± 2 | -129 ± 2 |
| 2-thienyl | 160 ± 3 | -132 ± 3 |
| carbamoyl | 160 ± 3 | -109 ± 3 |
| carboxymethyl | 160 ± 3 | -133 ± 3 |
| difluoromethyl | 163 ± 3 | -110 ± 3 |
| 4-pyridyl | 163 ± 4 | -133 ± 4 |
| isopropenyl | 166 ± 3 | -132 ± 3 |
| 2-hydroxyethyl | 168 ± 3 | -139 ± 3 |
| amino | 171 ± 2 | -113 ± 2 |
| dimethylamino | 172 ± 3 | -107 ± 3 |
| phenoxy | 197 ± 4 | -99 ± 4 |
| hydroxy | 203 ± 2 | -85 ± 2 |